Calculated reaction path (gas phase, no zero-point energy; ±0.4 kcal/mol)

CO[SiH2]SC → C1[SiH2]S1.CO (loss of methanol)

13
reactant, positions in Å
C 0.611 -1.714 1.318
O -0.239 -0.679 0.855
Si -0.652 -0.548 -0.722
S -1.577 1.312 -1.032
C -0.176 2.380 -0.560
H 0.117 -2.685 1.250
H 0.846 -1.513 2.360
H 1.541 -1.750 0.747
H -1.620 -1.582 -1.133
H 0.585 -0.664 -1.526
H 0.683 2.187 -1.196
H 0.084 2.220 0.481
H -0.502 3.406 -0.701

13
transition state, 68.1 kcal/mol above the reactant
C 0.770 -1.177 1.347
O -0.199 -0.236 0.856
Si -0.702 -0.280 -0.908
S -1.791 1.259 -1.742
C -0.311 1.771 -0.700
H 0.383 -2.175 1.169
H 0.897 -1.012 2.412
H 1.717 -1.048 0.826
H -1.504 -1.516 -0.735
H 0.539 -0.655 -1.609
H 0.454 2.211 -1.334
H 0.118 0.745 0.520
H -0.669 2.485 0.038

13
product, 45.9 kcal/mol relative to the reactant
C 1.184 -1.363 1.324
O 0.354 -0.212 1.209
Si -0.908 0.023 -1.037
S -1.808 1.200 -2.532
C -0.946 1.850 -0.996
H 0.576 -2.214 1.033
H 1.522 -1.505 2.350
H 2.045 -1.304 0.659
H -1.830 -0.778 -0.230
H 0.310 -0.681 -1.457
H -0.055 2.420 -1.231
H 0.881 0.571 1.377
H -1.620 2.366 -0.324

Bond lengths, start to saddle to product (Å; atoms in order): O2-Si3 1.63, 1.83, 2.59; C5-H12 1.09, 1.65, 3.26; O2-H12 2.94, 1.08, 0.96; Si3-C5 2.97, 2.10, 1.83